Computed reactions, easiest found (gas phase, electronic energies; products apart; closed-shell steps only; ±0.8 kcal/mol)

reaction, reaction energy, barrier (kcal/mol)
O=CCCC(=O)c1ccncc1 -> OC1(c2ccncc2)CC=CO1 | 7 | 45
O=CCCC(=O)c1ccncc1 -> OC1CC=C(c2ccncc2)O1 | 3 | 45
O=CCCC(=O)c1ccncc1 -> O=C1CC[C@H]2O[C@@H]3C=N[C@H]2C=C13 | 53 | 66
O=CCCC(=O)c1ccncc1 -> O=CC/C=C(\O)c1ccncc1 | 8 | 70
O=CCCC(=O)c1ccncc1 -> C=CC=O.O=C=C1C=CN=CC1 | 62 | 81
CC(C)C(=O)CCC(=O)c1ccc(C#N)cc1 -> CC(C)[C@]12CCC(=C3C=CC(C#N)=C[C@@H]3O1)O2 | 56 | 68